Isomers by computed energy, kJ/mol (electronic energies, gas phase; best shapes found; ±3 kJ/mol)

O=C1SC(F)(Br)C1=O < O=C(Br)C(=O)C(F)=S < O=C1O[C@]12S[C@]2(F)Br
0, 18, 157

OCCc1nccc(Cl)n1 < O[C@H]1C[C@]12N=CCC(Cl)=N2 < ClC1=NC2=NCC1OCC2
0, 151, 232